Calculated reaction energies (electronic energies, gas phase; products in contact; ±0.6 kcal/mol)

reaction, reaction energy (kcal/mol)
OC/C=[O+]/C(F)(F)F>>F.FC(F)=[O+]C1CO1,19.6
OC/C=[O+]/C(F)(F)F>>OCC(F)[O+]=C(F)F,0.5
OC/C=[O+]/C(F)(F)F>>[OH+]=CCOC(F)(F)F,-15.2
OC/C=[O+]/C(F)(F)F>>FC(F)(F)[OH+]C1CO1,23.7